Reactions found by calculation (gas phase, no zero-point energy; relative to separate molecules; products apart, ions in contact; closed-shell steps only; machine-learned potential)

reactant: C[CH:1](C#[N:2])[S:3][CH3:4]
product: C[CH:1]=C=[NH:2].[S:3]=[CH2:4]
bonds: broken C1-S3, C4-H5; formed N2-H5
barrier: 235 ± 2 kJ/mol
reaction energy: 216 ± 2 kJ/mol

reactant: C[S:3][CH:2](C#N)[CH3:1]
product: C[S:3][CH2:1][CH2:2]C#N
bonds: broken C1-H4, C2-S3; formed C1-S3, C2-H4
barrier: 406 ± 2 kJ/mol
reaction energy: 0 ± 2 kJ/mol

reactant: CC([C:3]1(CN=O)C[C:2]1=[CH2:1])=[S:4]
product: C/C(=[C:3](/CN=O)C[C:2]#[CH:1])[SH:4]
bonds: broken C1-H5, C2-C3; formed S4-H5
barrier: 168 ± 3 kJ/mol
reaction energy: 3 ± 3 kJ/mol

reactant: C=C1C[C:1]1(C(C)=[S:4])[CH2:2]N=[O:3]
product: C=C1C/[C:1]1=C(\C)[S:4][O:3]N=[CH2:2]
bonds: broken C1-C2; formed O3-S4
barrier: 198 ± 3 kJ/mol
reaction energy: 62 ± 3 kJ/mol

reactant: C=C1CC1(C(C)=S)[CH2:1]N=[O:2]
product: C=C1CC1(C(C)=S)/[CH:1]=N/[OH:2]
bonds: broken C1-H3; formed O2-H3
barrier: 258 ± 3 kJ/mol
reaction energy: -59 ± 3 kJ/mol

reactant: C[Si:3](C)(C)[CH2:1]OS(=O)([O-])=[O:2]
product: C[Si:3](C)(C)[O:2]S(=O)(=O)O[CH2-:1]
bonds: broken C1-Si3; formed O2-Si3
barrier: 250 ± 3 kJ/mol
reaction energy: 192 ± 3 kJ/mol

reactant: C[Si:5](C)(C)[CH2:1][O:2][S:3](=O)(=O)[O-:4]
product: C[Si:5](C)(C)[O:4][S:3](=O)[O-].[CH2:1]=[O:2]
bonds: broken C1-Si5, O2-S3; formed O4-Si5
barrier: 276 ± 3 kJ/mol
reaction energy: -20 ± 3 kJ/mol

reactant: C[Si](C)(C)C[O:1][S:2](=O)(=O)[O-]
product: C[Si](C)(C)C[O-:1].O=[S:2](=O)=O
bonds: broken O1-S2
barrier: 314 ± 9 kJ/mol
reaction energy: 276 ± 9 kJ/mol

reactant: C[Si](C)(CO[S:1](=O)(=O)[O-:2])[CH3:3]
product: C[Si]1(C)CO[S:1](=O)([O-])([OH:2])[CH2:3]1
bonds: broken C3-H4; formed S1-C3, O2-H4
barrier: 388 ± 3 kJ/mol
reaction energy: 249 ± 3 kJ/mol

reactant: C1=[CH:2]NOC1=[CH2:1].CP1NC1[C:3]#[N:4]
product: CP1N[C@H]1[C:3]1=[N:4][C@@H:2]2C=C(ON2)[CH2:1]1
bonds: formed C1-C3, C2-N4
barrier: 196 ± 4 kJ/mol
reaction energy: 90 ± 4 kJ/mol

reactant: C#C[C:1](C)=C=[N:2][CH2:3]PCC
product: C#C[C:1](C)(C#[N:2])[CH2:3]PCC
bonds: broken N2-C3; formed C1-C3
barrier: 191 ± 9 kJ/mol
reaction energy: -106 ± 3 kJ/mol

reactant: c1csc(CC(CC[OH:3])[C:1]#[N:2])c1
product: c1csc(CC2CC[O:3][C:1]2=[NH:2])c1
bonds: broken O3-H4; formed C1-O3, N2-H4
barrier: 264 ± 4 kJ/mol
reaction energy: -26 ± 4 kJ/mol

reactant: N#[C:3][CH:2](CCO)[CH2:1]c1cccs1
product: N#[CH:3].OCC/[CH:2]=[CH:1]/c1cccs1
bonds: broken C1-H4, C2-C3; formed C3-H4
barrier: 360 ± 9 kJ/mol
reaction energy: 110 ± 4 kJ/mol

reactant: N#CC(CCO)[CH2:1]c1cc[cH:2]s1
product: N#CC(CCO)/[CH:1]=C1/C=C[CH2:2]S1
bonds: broken C1-H3; formed C2-H3
barrier: 406 ± 4 kJ/mol
reaction energy: 63 ± 4 kJ/mol